Calculated start, saddle point and product (gas phase, no zero-point energy; machine-learned potential, ±0.5 kcal/mol)

C[C@@H]1NN[C@@]1(C)F → CC1=NNC1C.F (loss of hydrogen fluoride)

16
reactant, positions in Å
C 0.708 0.472 1.472
C -0.539 -0.047 0.796
N -0.646 -1.536 0.732
N -0.285 -1.477 -0.708
C -0.550 -0.046 -0.737
C 0.381 0.794 -1.560
F -1.847 0.214 -1.185
H 0.682 0.231 2.535
H 1.601 0.020 1.041
H 0.784 1.555 1.377
H -1.438 0.406 1.211
H 0.151 -1.954 1.202
H -0.986 -1.982 -1.240
H 0.289 0.505 -2.606
H 0.121 1.846 -1.462
H 1.408 0.641 -1.245

16
transition state, 46 kcal/mol above the reactant
C 0.877 0.368 1.698
C -0.312 -0.031 0.856
N -0.614 -1.499 0.744
N -0.284 -1.387 -0.672
C -0.160 -0.072 -0.631
C 0.207 0.886 -1.680
F -2.108 -0.314 -1.600
H 0.686 0.137 2.744
H 1.775 -0.161 1.379
H 1.057 1.439 1.616
H -1.220 0.504 1.129
H 0.124 -2.052 1.174
H -1.093 -1.558 -1.346
H 0.070 0.439 -2.657
H -0.422 1.767 -1.599
H 1.250 1.178 -1.533

16
product, -2 kcal/mol relative to the reactant
C 1.101 0.260 1.715
C -0.264 0.219 1.070
N -0.859 -1.148 0.905
N -0.719 -0.989 -0.530
C -0.309 0.232 -0.431
C -0.070 1.210 -1.512
F -1.127 -2.394 -2.738
H 1.032 -0.032 2.763
H 1.785 -0.416 1.205
H 1.513 1.267 1.674
H -0.965 0.895 1.559
H -0.236 -1.891 1.213
H -1.024 -1.952 -1.909
H -0.194 0.726 -2.478
H -0.770 2.042 -1.439
H 0.938 1.619 -1.443

Bond lengths, start to saddle to product (Å; atoms in order): N4-H13 1.01, 1.07, 1.71; C5-F7 1.40, 2.19, 3.59; F7-H13 2.36, 1.62, 0.94